Calculated reactions (electronic energies, gas phase; closed-shell steps only)

From CC(=O)C(=O)[C@H](Br)S[C@@H](C)O

| product | barrier (kJ/mol) |
|---|---|
| CC(=O)C(=O)C(S)Br.CC=O | 197 ± 3 |
| C=CO.CC(=O)C(=O)C(S)Br | 214 ± 3 |
| CC(=O)O[C@H](C)S[C@@H](Br)C=O | 321 ± 3 |
| CC(=O)C(=O)OC(C)SCBr | 347 ± 3 |

From CC1(CO)CO/C(=C/Cl)S1

| product | barrier (kJ/mol) |
|---|---|
| C[C@@]12CO[C@@](CCl)(OC1)S2 | 245 ± 3 |
| C/C(=C\O)COC(=S)CCl | 256 ± 3 |
| CC1(O)CO/C(=C/Cl)SC1 | 300 ± 3 |
| C=O.CC1CO/C(=C/Cl)S1 | 401 ± 3 |

From NOC(N)C1CC1

| product | barrier (kJ/mol) |
|---|---|
| N=CC1CC1.NO | 231 ± 2 |
| N[O-].[NH2+]=CC1CC1 | 240 ± 9 |
| C=CCC(N)ON | 308 ± 9 |
| NOC([NH3+])[C-]1CC1 | 321 ± 2 |

From C/C(S)=C(/C)C#CN(C)O

| product | barrier (kJ/mol) |
|---|---|
| CN=C=C(O)/C(C)=C(\C)S | 176 ± 9 |